[1,4] hydrogen shift, calculated barrier (gas phase, electronic energies; closed-shell steps only; machine-learned potential)

barrier in kJ/mol
CS/N=C(/F)C#N | C=S=NC(F)C#N | 234 ± 2
N=C=C(N)O | NC([O-])=C=[NH2+] | 54 ± 1
C=C(ON)/C(O)=C\S | C/C(ON)=C(\[O-])C=[SH+] | 186 ± 2
C=C(CC=S)C(=O)C#CC | CC#C/C([O-])=C(\C)CC#[S+] | 245 ± 3
C=C1NCC(C)C1=O | CC1=C([O-])C(C)C=[NH+]1 | 335 ± 2
O=C[C@@]12C=NC[C@@H]1OCO2 | [O-]C[C@@]12C=[N+]=C[C@@H]1OCO2 | 344 ± 3
C=C(NC)C(=S)NC | C/N=C([S-])/C(C)=[NH+]\C | 169 ± 2
C=C(CC=S)C(=O)C#CC | C=C(/C=C/[S-])C(=[OH+])C#CC | 185 ± 9
C=C=CC[NH2+]C(C)=O | [CH2+]/C=C/CNC(C)=O | 145 ± 2
COC1COC(=C=S)N1CN | COC1=[N+](CN)/C(=C\[S-])OC1 | 289 ± 9
C=NC=C=C(C)SC | C=N/C=C\[C-](C)[S+]=C | 161 ± 2
[SiH3]SC1=CCCC=C1 | [SiH2]=[S+][C-]1C=CCCC1 | 214 ± 9